Isomers by computed energy, kJ/mol (gas phase, electronic energies; best shapes found; ±2 kJ/mol)

| isomer | energy |
|---|---|
| C/N=C(/OC)[PH](=N)O | 0 |
| C/N=C(/OC)PNO | 207 |
| CN/C(OC)=P/NO | 240 |

---

| isomer | energy |
|---|---|
| C[C@H]1CC[Si@@H](CC(=O)O)O1 | 0 |
| CC(=O)CC[SiH2]CC(=O)O | 142 |
| C=C(O)O[SiH2]CCC(C)=O | 157 |
| C=C(O)CC[SiH2]CC(=O)O | 190 |
| CC1=CC[SiH2]CC(O)(O)O1 | 229 |

---

| isomer | energy |
|---|---|
| BP1NC[C@H](O)[C@H]1N | 0 |
| BP(NC)C(N)C=O | 27 |
| BP(NC)[C@H]1N[C@@H]1O | 112 |

---

| isomer | energy |
|---|---|
| CC1COCC[SiH2]1 | 0 |
| CC1(C)OCC[SiH2]1 | 9 |
| C=C(C)[SiH2]CCO | 39 |